[3,3] sigmatropic shift: 10 computed examples (gas phase, no zero-point energy; closed-shell steps only; machine-learned potential)

(barrier, reaction energy; kcal/mol)
NC(=O)CO/C=C/Br>>C=C(N)OC(Br)C=O  53.0 ± 0.6  +15.9 ± 0.6
CC=C=NOC(=O)C(C)=N>>CC(=N)C(=O)OC(C)C#N  19.4 ± 0.7  -60.3 ± 0.7
C=CCN(O)C(=C)C>>C=CCC/C(C)=N\O  30.8 ± 0.6  -18.4 ± 0.6
C=COCC#CC>>C=C=C(C)CC=O  32.1 ± 0.3  -17.9 ± 0.3
C=C=NC(CN)C1=COC1>>N#CCC1OC/C1=C\CN  17.7 ± 0.7  -33.4 ± 0.7
CC(=O)/C=C\OCc1ccncc1>>C=C1C=CN=C[C@H]1[C@@H](C=O)C(C)=O  44.6 ± 0.9  +14.4 ± 0.9
C=COCC#N>>C=C=NCC=O  45.1 ± 0.4  +11.0 ± 0.4
C=COC[N+](=O)[O-]>>C=[N+]([O-])OCC=O  49.3 ± 0.7  +7.2 ± 0.5
COC(=O)CO/C=C\C#N>>C=C(OC)OC(C#N)C=O  57.5 ± 0.7  +25.9 ± 0.7
COC1=C=CC=C(SC)OC1>>C=C(OC)C1=CC1C(=O)SC  29.9 ± 0.8  -9.3 ± 0.8